Isomers by computed energy, kcal/mol (gas phase, no zero-point energy; best shapes found; from a machine-learned potential, ±0.6 kcal/mol)

CCC(=O)C(N)NP  0.0
CC/C(O)=C(\N)NP  7.9
C/C=C(\O)C(N)NP  8.4
CC[C@]1(O)PN[C@@H]1N  9.9